Loss of hydrogen chloride, calculated (gas phase, electronic energies; products apart; closed-shell steps only; machine-learned potential)

reaction energy, barrier in kcal/mol
- CC[C@]1(Cl)CC[C@H]1C → CCC1=CCC1C.Cl: 23.7 ± 0.6, 53.7 ± 0.6
- Cc1cncp1Cl → CC1=C2N=CP12.Cl: 75.4 ± 0.5, 87.8 ± 0.5
- C[C@H](Cl)[C@](O)(F)S → C=CC(O)(F)S.Cl: 20.9 ± 0.5, 63.8 ± 0.5
- C[C@H]1NO[C@]1(O)Cl → CC1NOC1=O.Cl: -5.2 ± 0.5, 19.9 ± 0.5
- CC[C@]1(Cl)CC[C@H]1C → C/C=C1\CCC1C.Cl: 21.6 ± 0.6, 53.2 ± 0.6
- SSCCl → C=S=S.Cl: 23.0 ± 0.3, 34.7 ± 0.3
- CCCC(C)(Cl)OC → C=C(CCC)OC.Cl: 18.9 ± 0.6, 35.8 ± 0.6
- FC1=CCC2(Cl)CC2=C1 → Cl.FC1=CC2=C(C=C1)C2: 1.6 ± 0.6, 51.2 ± 0.6
- C[C@]1(O)[C@H](N)[C@H]1Cl → CC1(O)C=C1N.Cl: 30.3 ± 0.5, 71.6 ± 0.5
- C[C@H](C=N)[C@@H](CF)[C@@](C)(N)Cl → CC(=N)[C@H](CF)[C@H](C)C=N.Cl: 12.6 ± 0.8, 20.4 ± 0.8